Calculated reactions, lowest barriers found (electronic energies, gas phase; products apart; closed-shell steps only; from a machine-learned potential, ±2 kJ/mol)

CC(CS)C(C)(C)Cl

| product | reaction energy (kJ/mol) | barrier (kJ/mol) | kind |
|---|---|---|---|
| CC(C)=C(C)CS.Cl | 79 | 215 | loss of hydrogen chloride |
| CC(Cl)C(C)(C)CS | 1 | 274 |  |
| C=C(C)C(C)(C)Cl.S | 82 | 305 | loss of hydrogen sulfide |
| C=S.CCC(C)(C)Cl | 109 | 343 |  |
| CC(S)CC(C)(C)Cl | -1 | 385 |  |
| CCC(S)C(C)(C)Cl | -1 | 401 |  |

---

C#CC(=O)C(C)(C)F

| product | reaction energy (kJ/mol) | barrier (kJ/mol) | kind |
|---|---|---|---|
| C=C(C)F.C=C=C=O | 120 | 247 |  |
| C#CC(=O)C(=C)C.F | 50 | 254 | loss of hydrogen fluoride |